[R]C=CCOC=C ([3,3] sigmatropic shift): calculated barriers for 40 substituents R (gas phase, electronic energies; lowest routes found; ±0.4 kcal/mol)

R = methyl: C=COC/C=C/C → C=CC(C)CC=O

R,barrier relative to R = H / kcal/mol,reaction energy / kcal/mol
allyl,0.3,-16.3
dimethylphosphino,4.8,-15.3
2-thienyl,3.4,-12.0
amino,0.0,-13.1
ethyl,0.3,-15.6
acetoxy,-0.5,-16.8
trifluoromethoxy,0.7,-16.8
cyclopropyl,-0.6,-15.1
propynyl,4.1,-12.9
H,0.0,-17.5
methoxymethyl,4.4,-17.0
aminomethyl,0.0,-16.8
2-oxopropyl,1.6,-15.8
tert-butyl,1.1,-13.9
hydroxy,0.3,-15.9
2-hydroxyethyl,5.4,-14.2
fluoro,0.7,-17.8
chloromethyl,1.0,-16.7
hydroxymethyl,0.7,-17.0
carboxymethyl,0.8,-16.0
trifluoromethyl,1.7,-17.7
acetamido,2.4,-13.7
methoxy,0.4,-13.2
4-(trifluoromethyl)phenyl,3.7,-12.2
methylthio,-0.8,-17.0
methylsulfinyl,2.0,-16.6
dimethylamino,-3.8,-8.7
ethynyl,0.5,-13.0
cyclobutyl,-1.5,-18.2
4-chlorophenyl,4.9,-13.2
methyl,0.1,-15.7
2-furyl,4.0,-11.8
bromo,1.0,-17.8
silyl,0.2,-14.5
fluoromethyl,-1.5,-19.1
oxiranyl,4.5,-14.8
4-pyridyl,0.4,-13.2
dihydroxyboryl,4.1,-13.6
propargyl,-0.1,-15.9
isopropenyl,6.8,-11.3
(R = H: 31.6 kcal/mol)